Calculated relative energies of isomers, eV (gas phase, no zero-point energy; best shapes found; ±0.03 eV)

isomer,energy
C/C=C\C(C)=C\Cl,0.00
CC1=C[C@@H](C)[C@H]1Cl,0.20
C[C@H]1[C@H](Cl)[C@@H]2C[C@H]12,0.49

---

isomer,energy
C=CN(SC#N)C(=O)C#N,0.00
N#CSNC1(C#N)C=CO1,1.26
N#CSN1[C@@H]2CO[C@@]21C#N,2.06